Calculated reactions, lowest barriers found (electronic energies, gas phase)

# CC#CC1NCS1
* CC#C/C=[NH+]/C[S-], ΔE = 14.1 ± 0.5 kcal/mol, barrier 24.1 ± 2.1 kcal/mol
* CC#C/C=[NH+]\C[S-], ΔE = 14.2 ± 0.5 kcal/mol, barrier 28.4 ± 2.1 kcal/mol
* C=[NH+]C([S-])C#CC, ΔE = 20.8 ± 0.5 kcal/mol, barrier 31.1 ± 0.5 kcal/mol
* CC=C=CNC=S, ΔE = -21.2 ± 0.5 kcal/mol, barrier 55.3 ± 0.5 kcal/mol